Isomers, calculated energies in kcal/mol (gas phase, electronic energies; best shapes found; from a machine-learned potential, ±0.6 kcal/mol)

CC1(C)C(=N)CNC1=O  0.0
C[C@]12C[C@@]1(N)CNC2=O  11.5
CC1=C(O)NCC(=N)C1  22.5
CC1=C(O)NC=C(N)C1  23.2
C[C@]12C[C@@]1(N)CN=C2O  23.8
C[C@H]1C[C@@]2(N)CN2C1=O  26.9
CNC(=O)C1(C)CC1=N  38.5
C[C@]1(C=O)C[C@@]1(N)C=N  39.9

---

C=C(CF)NC=O  0.0
C/C(CF)=N\C=O  6.1
C/C(CF)=N/C=O  6.2
C=C(CF)/N=C/O  10.8
OC1C/C(=C\F)N1  27.9